Easiest reactions found, calculated (gas phase, electronic energies; products apart, ions in contact; machine-learned potential)

reaction, reaction energy, barrier (kcal/mol)
N=CC(=O)C(O)=S -> N=CC(=O)C(=O)S | -0.7 ± 0.5 | 34.5 ± 0.5
C/C(F)=C(/O)Br -> CC(Br)=C=O.F | +7.9 ± 0.4 | 51.1 ± 0.4
C/C(F)=C(/O)Br -> Br.CC(F)=C=O | +22.9 ± 0.5 | 55.2 ± 0.5
C/C(F)=C(/O)Br -> C=C=C(O)Br.F | +29.6 ± 0.4 | 78.5 ± 0.4
C=C(ONC)P(C)CC -> C=N.CCP(C)C(C)=O | -28.6 ± 0.6 | 30.4 ± 0.7
C=C(ONC)P(C)CC -> C=C.CNO/C(C)=P\C | +29.0 ± 0.6 | 53.9 ± 0.7
C=C(ONC)P(C)CC -> C=C=[P+](C)CC.CN[O-] | +59.6 ± 2.1 | 64.8 ± 2.1
C=C(ONC)P(C)CC -> C=C(O)P(C)CC.C=N | -16.9 ± 0.6 | 71.5 ± 0.7
C/N=C(/CC(=S)Cl)NC -> CNC(=CC(=S)Cl)NC | -16.4 ± 0.6 | 41.7 ± 0.7
C/N=C(/CC(=S)Cl)NC -> C.C=NC(=N)CC(=S)Cl | +12.8 ± 0.6 | 75.7 ± 0.6